Calculated barriers (electronic energies, gas phase; relative to the pair in contact; closed-shell steps only; machine-learned potential, ±0.8 kcal/mol)

**C=[NH2+].[SiH3]c1ccccc1**
* [SiH3]C1=C[C@@H]2C=C[C@H]1[NH2+]C2, barrier 19.0 kcal/mol  ([4+2] cycloaddition)
* [NH2+]=CC1C=CCC([SiH3])=C1, barrier 43.2 kcal/mol  (addition)
* [NH2+]=CC1C=CCC=C1[SiH3], barrier 43.3 kcal/mol  (addition)
* [NH2+]=CC1([SiH3])C=CCC=C1, barrier 46.4 kcal/mol  (addition)

**C#CCc1ccccc1.[Br-]**
* Brc1ccccc1.[CH-]=C=C, barrier 83.7 kcal/mol  (substitution at carbon)

**C=[OH+].FC(F)(F)c1ccccc1**
* C=O.F.F[C+](F)c1ccccc1, barrier 5.6 kcal/mol  (loss of hydrogen fluoride)
* FC(F)(F)C1=C[C@@H]2C=C[C@H]1[OH+]C2, barrier 16.1 kcal/mol  ([4+2] cycloaddition)
* [OH+]=CC1C=CCC(C(F)(F)F)=C1, barrier 38.0 kcal/mol  (addition)

**Brc1ccccc1.[OH-]**
* Brc1c[c-]ccc1.O, barrier 3.4 kcal/mol  (hydrogen transfer between molecules)

**FCc1ccccc1.O=[N+]=O**
* O=[N+]1O[C@]2(CF)C=C[C@H]1C=C2, barrier 7.9 kcal/mol  ([4+2] cycloaddition)
* O=[N+]1O[C@@H]2C=C[C@H]1C(CF)=C2, barrier 11.3 kcal/mol  ([4+2] cycloaddition)
* O=[N+]1O[C@H]2C=C[C@]1(CF)C=C2, barrier 12.1 kcal/mol  ([4+2] cycloaddition)

**C=CCc1ccccc1.C=C[O-]**
* C=CO.C=C[CH-]c1ccccc1, barrier 14.2 kcal/mol  (hydrogen transfer between molecules)
* C=COC=C.[CH2-]c1ccccc1, barrier 52.9 kcal/mol  (substitution at carbon)
* C=COCc1ccccc1.[CH-]=C, barrier 106.4 kcal/mol  (substitution at carbon)